Computed activation energies (electronic energies, gas phase; relative to separate molecules; ±0.8 kcal/mol)

C#CCC[N:1]=[CH2:2].NC(Cl)C(=[CH2:3])[OH:4] → C#CCC[NH:1][CH2:2][CH2:3]C(C(N)Cl)=[O:4] (addition): broken O4–H5; formed N1–H5, C2–C3; activation energy 16.5 kcal/mol

C=C(C(N)Cl)[OH:3].C=NCC[C:2]#[CH:1] → C=NCC/[CH:2]=[CH:1]/[O:3]C(=C)C(N)Cl (addition): broken O3–H4; formed C1–O3, C2–H4; activation energy 61.4 kcal/mol